Loss of methane: 6 computed examples (gas phase, no zero-point energy; products apart; closed-shell steps only; from a machine-learned potential)

(barrier, reaction energy; kJ/mol)
CC/C(C)=C(\F)C(C)=S>>C.C=C(CC)C(F)=C=S  378 ± 3  137 ± 3
C=CC(C)(CC=O)NP>>C.C=C/C(CC=O)=N/P  427 ± 3  65 ± 3
C/C=C(C)\C(C)=N\O>>C.C/C=C(/C)C#[N+][O-]  309 ± 2  109 ± 2
CCC1(C)CNC1(C)C>>C.CCC1(C)CN=C1C  420 ± 9  52 ± 3
C[C@H](N)[C@@]1(C)C=CNCC1>>C.CC1(C=N)C=CNCC1  358 ± 9  57 ± 3
CC(C)=C1[C@H](O)OC[C@]1(C)O>>C.CC(C)=C1C(=O)COC1O  363 ± 2  30 ± 2